Calculated reactions, lowest barriers found (electronic energies, gas phase; products apart; closed-shell steps only; ±3 kJ/mol)

reaction, barrier, reaction energy (kJ/mol)
C=C1CCC(C)(/C(C)=C/S)O1 >> CC1=C(C)C(S)CC(=O)CC1  143  -52
C=C1CCC(C)(/C(C)=C/S)O1 >> C=C(CCC(C)=O)/C(C)=C/S  234  0
C=C1CCC(C)(/C(C)=C/S)O1 >> C=C(O)CCC(=C)/C(C)=C/S  271  40
C=C1CCC(C)(/C(C)=C/S)O1 >> C#CCCC(C)(O)/C(C)=C/S  369  123
C=C1CCC(C)(/C(C)=C/S)O1 >> C#COC(C)(CC)/C(C)=C/S  497  183
C=C1[C@H](F)OCC[C@@H]1N >> C/C(=C\F)C(N)CC=O  275  26
C=C1[C@H](F)OCC[C@@H]1N >> C=C1C=CCOC1F.N  288  50
C=C1[C@H](F)OCC[C@@H]1N >> C=C[C@H](N)C(=C)[C@@H](O)F  343  35
C=C1[C@H](F)OCC[C@@H]1N >> C=C(C=N)C(F)OCC  445  52
C=C1[C@H](F)OCC[C@@H]1N >> C=C1[C@@H](CN)CO[C@H]1F  514  14